Lowest calculated barriers found (gas phase, electronic energies; reactants and products apart)

reactant: CC1C=C2N=P21C
product: C[C@H]1[C@@H](C#N)P1C
reaction energy: -49.4 ± 0.5 kcal/mol
barrier: 16.1 ± 2.1 kcal/mol

reactant: CC1C=C2N=P21C
product: C#C/N=P(/C)=C\C
reaction energy: 1.6 ± 0.5 kcal/mol
barrier: 42.2 ± 2.1 kcal/mol

---

reactant: C=C1C=C(Cl)O1.C[Si]1(O)CC1
product: CC1(O[Si]2(C)CC2)C=C(Cl)O1
reaction energy: -24.1 ± 0.8 kcal/mol
barrier: 50.1 ± 0.8 kcal/mol

reactant: C=C1C=C(Cl)O1.C[Si]1(O)CC1
product: C=C1O[C@H](Cl)[C@H]1O[Si]1(C)CC1
reaction energy: -22.8 ± 0.8 kcal/mol
barrier: 61.9 ± 0.8 kcal/mol

reactant: C=C1C=C(Cl)O1.C[Si]1(O)CC1
product: C=C=CC(C)(Cl)O[Si]1(O)CC1
reaction energy: -50.7 ± 0.8 kcal/mol
barrier: 65.7 ± 0.8 kcal/mol

---

reactant: C=C(C1C=CCN1)N(C)C
product: CN(C)[C@]12C[C@@H]3CN[C@H]1[C@@H]32
reaction energy: 14.2 ± 0.7 kcal/mol
barrier: 54.4 ± 0.7 kcal/mol

reactant: C=C(C1C=CCN1)N(C)C
product: C=CN(C)C.c1cc[nH]c1
reaction energy: -4.8 ± 0.7 kcal/mol
barrier: 58.3 ± 0.7 kcal/mol

reactant: C=C(C1C=CCN1)N(C)C
product: C#CN(C)C.C1=CNCC1
reaction energy: 40.2 ± 0.7 kcal/mol
barrier: 81.0 ± 0.7 kcal/mol

reactant: C=C(C1C=CCN1)N(C)C
product: C=CC(N=C)C(=C)N(C)C
reaction energy: 15.9 ± 0.7 kcal/mol
barrier: 100.1 ± 0.7 kcal/mol

---

reactant: N#CN(C=S)C(=O)CCN
product: C=C(O)N(C#N)C=S.C=N
reaction energy: 42.7 ± 0.7 kcal/mol
barrier: 50.2 ± 0.7 kcal/mol

reactant: N#CN(C=S)C(=O)CCN
product: N#CN(C=S)C1(O)CCN1
reaction energy: 18.1 ± 0.7 kcal/mol
barrier: 52.9 ± 0.7 kcal/mol

reactant: N#CN(C=S)C(=O)CCN
product: NCCC(=O)N=C=NC=S
reaction energy: 9.7 ± 0.7 kcal/mol
barrier: 53.2 ± 0.7 kcal/mol

reactant: N#CN(C=S)C(=O)CCN
product: N=C=NC=S.NCC=C=O
reaction energy: 42.8 ± 0.7 kcal/mol
barrier: 58.2 ± 0.7 kcal/mol

reactant: N#CN(C=S)C(=O)CCN
product: N#CN(C=S)/C(O)=C/CN
reaction energy: 11.4 ± 0.7 kcal/mol
barrier: 74.1 ± 0.7 kcal/mol

reactant: N#CN(C=S)C(=O)CCN
product: NCC1N[C]N(C=S)C1=O
reaction energy: 14.7 ± 0.7 kcal/mol
barrier: 79.8 ± 0.8 kcal/mol

---

reactant: CNC(=N)F.FC1=CCC1S
product: C/N=C(/F)N[C@]1(F)CC[C@H]1S
reaction energy: -21.5 ± 0.8 kcal/mol
barrier: 45.2 ± 0.8 kcal/mol

reactant: CNC(=N)F.FC1=CCC1S
product: C/N=C(/F)N[C@]1(F)CC[C@@H]1S
reaction energy: -26.9 ± 0.8 kcal/mol
barrier: 47.7 ± 0.8 kcal/mol

reactant: CNC(=N)F.FC1=CCC1S
product: C/N=C(/F)N[C@H]1C[C@@H](S)[C@@H]1F
reaction energy: -16.4 ± 0.8 kcal/mol
barrier: 48.3 ± 0.8 kcal/mol

reactant: CNC(=N)F.FC1=CCC1S
product: C/N=C(/F)N[C@H]1C[C@H](S)[C@@H]1F
reaction energy: -16.7 ± 0.8 kcal/mol
barrier: 52.4 ± 0.8 kcal/mol

---

reactant: NC1=COC1=O
product: NC(=C=O)C=O
reaction energy: -12.7 ± 0.4 kcal/mol
barrier: 3.5 ± 0.4 kcal/mol

reactant: NC1=COC1=O
product: C#CN.O=C=O
reaction energy: -14.2 ± 0.4 kcal/mol
barrier: 38.4 ± 0.5 kcal/mol

---

reactant: C[C@]1(S)CC=C2OC[C@@H]21
product: C=CC(C)(S)CC=C=O
reaction energy: -16.1 ± 0.7 kcal/mol
barrier: 40.1 ± 0.6 kcal/mol

reactant: C[C@]1(S)CC=C2OC[C@@H]21
product: CC(=S)C/C=C1\CCO1
reaction energy: -5.4 ± 0.7 kcal/mol
barrier: 72.0 ± 0.6 kcal/mol

reactant: C[C@]1(S)CC=C2OC[C@@H]21
product: C[C@]1(S)C[C@H]2[C@@H]3OC[C@]231
reaction energy: 22.8 ± 0.6 kcal/mol
barrier: 84.6 ± 2.1 kcal/mol

---

reactant: S=C(CBr)COCS
product: SC1(CBr)COCS1
reaction energy: -15.9 ± 0.6 kcal/mol
barrier: 24.9 ± 0.6 kcal/mol

reactant: S=C(CBr)COCS
product: C=S.OCC(=S)CBr
reaction energy: 17.7 ± 0.6 kcal/mol
barrier: 44.2 ± 0.6 kcal/mol

reactant: S=C(CBr)COCS
product: C=C(S)CBr.O=CS
reaction energy: 0.4 ± 0.6 kcal/mol
barrier: 44.5 ± 0.6 kcal/mol

reactant: S=C(CBr)COCS
product: SCOC/C(S)=C\Br
reaction energy: 4.7 ± 0.6 kcal/mol
barrier: 60.3 ± 0.6 kcal/mol